Loss of carbon monoxide: 6 computed examples (gas phase, electronic energies; products apart; closed-shell steps only; machine-learned potential, ±0.5 kcal/mol)

(reaction energy, barrier; kcal/mol)
O=C(F)[SiH2]C(=S)S>>F[SiH2]C(=S)S.[C-]#[O+]  -33.9  15.7
CN1CC1=C=O>>C=C=NC.[C-]#[O+]  -27.9  31.7
N=C(F)C(=O)C(=O)F>>N=C(F)C(=O)F.[C-]#[O+]  -3.4  40.5
C/C=C/C(C)C(=C=O)OCC>>C/C=C/C(C)=C/OCC.[C-]#[O+]  -15.7  65.0
C/C(CO)=C(\Br)C(O)OC=O>>C/C(CO)=C(\Br)C(O)O.[C-]#[O+]  9.2  69.2
CC(C=O)C(N)=C=O>>CC(C=N)C=O.[C-]#[O+]  -7.6  72.9